Calculated reaction energies (gas phase, electronic energies; closed-shell steps only; machine-learned potential, ±3 kJ/mol)

{"reactant": "C[C@H]1[C@@H](S)[C@@H]2[C@@H](C)[C@@]21Cl", "reactions_kj_mol": [{"product": "C/C=C(\\Cl)C(C)CC=S", "reaction_energy": -60}]}